Calculated reactions (gas phase, no zero-point energy)

CCCS[C:1](CN)([CH3:2])[Cl:3] → CCCS[C:1](CN)=[CH2:2].[ClH:3] (loss of hydrogen chloride): broken C1-Cl3, C2-H4; formed Cl3-H4; activation energy 34.7 ± 0.6 kcal/mol

CCC[S:1][C:2](C)(Cl)[CH2:3]N → C/[C:2](Cl)=[CH:3]/N.CCC[SH:1] (fragmentation): broken S1-C2, C3-H4; formed S1-H4; activation energy 72.5 ± 2.1 kcal/mol

CCC[S:1][C:2](C)(Cl)[CH2:3]N → C/[C:2](Cl)=[CH:3]\N.CCC[SH:1] (fragmentation): broken S1-C2, C3-H4; formed S1-H4; activation energy 72.6 ± 2.1 kcal/mol